Lowest calculated barriers found (electronic energies, gas phase; products apart; closed-shell steps only; machine-learned potential)

From COC1C(C)=C1C(C)C

| product | barrier (kJ/mol) | reaction energy (kJ/mol) |
|---|---|---|
| C=O.CC1=CC1C(C)C | 198 ± 2 | +73 ± 2 |
| C=O.CC(C)C1=CC1C | 200 ± 2 | +74 ± 2 |
| C.C=C1/C(=C/C)C1OC | 359 ± 2 | +107 ± 2 |

From N=C(S)C1OCCN1O

| product | barrier (kJ/mol) | reaction energy (kJ/mol) |
|---|---|---|
| N/C(S)=C/OCCN=O | 235 ± 3 | +121 ± 3 |
| N=C(S)C1=NCCO1.O | 253 ± 3 | -145 ± 3 |
| N=C(S)C1N=CCO1.O | 256 ± 3 | -108 ± 3 |
| N/C(S)=C\N(O)CC=O | 271 ± 3 | +33 ± 3 |
| N=C(S)N1CCOC1O | 295 ± 3 | -182 ± 3 |
| N=C(S)[C@@H]1N[C@@H](O)CO1 | 365 ± 3 | -143 ± 3 |
| CCOC(N=O)C(=N)S | 462 ± 3 | +84 ± 3 |

From CON[C@@H]1C[C@]1(O)C#CCO

| product | barrier (kJ/mol) | reaction energy (kJ/mol) |
|---|---|---|
| CO/N=C\CC(O)=C=CCO | 126 ± 3 | -94 ± 3 |
| COC(O)(C#CCO)CC=N | 175 ± 9 | -203 ± 3 |
| CONCCC(=O)C#CCO | 312 ± 3 | -82 ± 3 |
| CONC(C)C(=O)C#CCO | 313 ± 3 | -80 ± 3 |
| CON[C@@H]1C[C@]1(O)/C=C1\CO1 | 339 ± 3 | +26 ± 3 |
| C#CCO.CONC1CC1=O | 399 ± 3 | +133 ± 3 |

From CC(=S)[C@]1(NO)C[C@H](C)C1

| product | barrier (kJ/mol) | reaction energy (kJ/mol) |
|---|---|---|
| CC(O)=S.CC1CC(=N)C1 | 210 ± 3 | -118 ± 3 |
| CC(=S)[C@@]1(O)C[C@@H](C)CN1 | 265 ± 3 | -222 ± 3 |